Calculated barriers (gas phase, no zero-point energy; machine-learned potential, ±0.6 kcal/mol)

reactant: CC[C:1]12C=C1[O:2][CH2:3][S:4]2
product: CC[C:1]1=CC1=[O:2].[CH2:3]=[S:4]
bonds: broken C1-S4, O2-C3
barrier: 12.3 kcal/mol